Calculated reactions, lowest barriers found (gas phase, no zero-point energy; products apart; closed-shell steps only; ±0.7 kcal/mol)

reaction, barrier, reaction energy (kcal/mol)
CCC1OC(CCl)=C1CO>>CC/C=C(\CO)C(=O)CCl  26  -23
CCC1OC(CCl)=C1CO>>CC/C=C(/CO)C(=O)CCl  30  -22
CCC1OC(CCl)=C1CO>>C=C.OCC1=COC1CCl  66  32
CCC1OC(CCl)=C1CO>>C=O.CCC1C=C(CCl)O1  72  21
CCC1OC(CCl)=C1CO>>CCC=O.OCC#CCCl  77  20
C=C1[C@@H](C)C[C@@](C)(N)[C@H]1C>>C=C(CC)C(C)CC(C)=N  95  12
CC(C)[CH+][C@@H]1C[C@H]1C>>CC[CH+]/C=C/C(C)C  37  -4